Computed barriers and reaction energies (electronic energies, gas phase; reactants and products apart; ±0.03 eV)

CN(C)c1occ[cH:1]1.[O-][N+]#[CH:2]>>C[N+](C)=C1OC=C[CH:1]1/[CH:2]=N\[O-]
formed C1–C2
barrier 0.61 eV, ΔE = 0.03 eV

CN(C)[c:1]1cc[cH:2]o1.[O-][N+:4]#[CH:3]>>CN(C)[C@:1]12C=C[C@H:2](O1)[CH:3]=[N+:4]2[O-]
formed C1–N4, C2–C3
barrier 1.01 eV, ΔE = -0.11 eV

C#[N+:3][O-:4].CN(C)[c:2]1occ[cH:1]1>>C#[N:3].CN(C)[C@@:2]12OC=C[C@@H:1]1[O:4]2
broken N3–O4; formed C1–O4, C2–O4
barrier 2.31 eV, ΔE = -1.13 eV

---

Clc1ccc(-[c:2]2occ[cH:1]2)cc1.[N+](#[CH:3])[O-:4]>>Clc1ccc([C@@:2]23OC=C[C@@H:1]2[O:4]N=[CH:3]3)cc1
formed C1–O4, C2–C3
barrier 0.78 eV, ΔE = -1.14 eV